Computed reactions, easiest found (gas phase, no zero-point energy; reactants and products apart; closed-shell steps only; machine-learned potential)

[BH3-][NH+]1CC1c1ccco1

| product | barrier (kcal/mol) | reaction energy (kcal/mol) | kind |
|---|---|---|---|
| BNC(C)c1ccco1 | 62.8 ± 0.6 | -45.2 ± 0.6 |  |
| BNC(=C)c1ccco1.[H][H] | 65.2 ± 0.8 | -11.9 ± 0.6 | loss of hydrogen |

* * *

C[SiH](C=C1CC1)N=O

| product | barrier (kcal/mol) | reaction energy (kcal/mol) | kind |
|---|---|---|---|
| C/[Si](C=C1CC1)=[NH+]/[O-] | 40.2 ± 2.1 | 3.6 ± 2.1 | [1,2] hydrogen shift |
| C=C(C)/C=[Si](/C)N=O | 46.0 ± 2.1 | -3.2 ± 2.1 |  |
| C=C(C)/C=[Si](\C)N=O | 49.9 ± 2.1 | -3.2 ± 2.1 |  |
| C=C/C=C/[SiH](C)N=O | 76.0 ± 2.1 | -19.0 ± 2.1 |  |

* * *

C[C@@H]1[C@@H](CS)N1N=S

| product | barrier (kcal/mol) | reaction energy (kcal/mol) | kind |
|---|---|---|---|
| C/C=C/CS.N#[N+][S-] | 21.6 ± 0.6 | -35.5 ± 0.6 | retro-[2+1] cycloaddition |
| CC1C2CS[NH+]([S-])N12 | 25.9 ± 2.1 | 11.1 ± 0.6 |  |
| CC(/C=C/S)/N=N/S | 31.1 ± 0.6 | -17.4 ± 0.6 |  |
| C=CC(CS)/N=N/S | 31.6 ± 0.6 | -14.9 ± 0.6 |  |

* * *

BC/C=C(/C)F.C#COC(=N)Cl

| product | barrier (kcal/mol) | reaction energy (kcal/mol) | kind |
|---|---|---|---|
| C/C(F)=C/CB/C=C/OC(=N)Cl | -2.5 ± 0.8 | -66.8 ± 0.8 | addition |
| B/C=C/C(C)(F)C(=C)OC(=N)Cl | 29.1 ± 0.8 | -52.8 ± 0.8 | addition |
| BCC(C(=C)F)C(=C)OC(=N)Cl | 31.4 ± 0.9 | -47.3 ± 0.8 | addition |
| BC[C@@H](C(=N)Cl)[C@](C)(F)C=C=O | 52.1 ± 0.9 | -66.6 ± 0.8 |  |
| BC[C@@H](N[C@@H](Cl)OC#C)C(=C)F | 52.5 ± 0.8 | -7.9 ± 0.8 | addition |

* * *

C=C1C(=N)C1=S.O=C1OC(=S)S1

| product | barrier (kcal/mol) | reaction energy (kcal/mol) | kind |
|---|---|---|---|
| N=C1C2=C1SC1(OC(=O)S1)SC2 | 10.5 ± 0.8 | -32.6 ± 0.8 | [4+2] cycloaddition |
| N=C1C2=C1SOC1(C2)OC(=S)S1 | 34.2 ± 0.9 | -4.1 ± 0.8 | [4+2] cycloaddition |
| S=C1OC2(NC3=C(CO2)C3=S)S1 | 37.9 ± 0.9 | -13.3 ± 0.8 | [4+2] cycloaddition |

* * *

O=C1C(=O)C2=C1C2

| product | barrier (kcal/mol) | reaction energy (kcal/mol) | kind |
|---|---|---|---|
| O=C=C1CC1=C=O | 23.9 ± 2.1 | -34.9 ± 0.3 | ring opening |

* * *

F[C@@H]1CN[C@H]2C[C@H]2C1

| product | barrier (kcal/mol) | reaction energy (kcal/mol) | kind |
|---|---|---|---|
| C1=C[C@@H]2C[C@@H]2NC1.F | 60.1 ± 0.6 | 12.7 ± 0.6 | loss of hydrogen fluoride |
| CC1=CCC(F)CN1 | 70.3 ± 2.1 | -18.2 ± 0.6 |  |
| FC1CCCC=NC1 | 89.7 ± 0.7 | -10.8 ± 0.6 |  |

* * *

CCCC(O)(S)Cl

| product | barrier (kcal/mol) | reaction energy (kcal/mol) | kind |
|---|---|---|---|
| CCCC(O)=S.Cl | 28.9 ± 0.5 | 2.1 ± 0.5 | loss of hydrogen chloride |
| CCCC(=O)S.Cl | 31.7 ± 0.5 | -0.3 ± 0.5 | loss of hydrogen chloride |
| CCCC(=S)Cl.O | 43.9 ± 0.5 | 10.6 ± 0.5 | loss of water |
| CCCC(=O)Cl.S | 47.5 ± 0.5 | 1.8 ± 0.5 | loss of hydrogen sulfide |

* * *

C=C1OC1=C=O.CPC=C=S

| product | barrier (kcal/mol) | reaction energy (kcal/mol) | kind |
|---|---|---|---|
| C=C1OC(=O)[C@@]12C(=S)[C@@H]2PC | 8.8 ± 0.9 | -65.5 ± 0.8 |  |
| C=C1OC([O-])=C1[S+]=C=CPC | 9.2 ± 0.8 | -38.4 ± 0.8 |  |
| C=C1[O+]=C1C(=O)/C([S-])=C\PC | 12.3 ± 0.8 | -8.7 ± 2.2 | addition |
| CP/C=C1/CC(=O)C(=C=O)S1 | 13.3 ± 0.8 | -100.6 ± 0.8 |  |
| C=C1OC1C(=O)SC#CPC | 24.5 ± 0.8 | -43.0 ± 0.8 | addition |

* * *

C=C1BC=NO1.CC1(O)O[SiH2]1

| product | barrier (kcal/mol) | reaction energy (kcal/mol) | kind |
|---|---|---|---|
| C[C@@]1(O)O[Si@@H]1[C@]1(C)BC=NO1 | 19.4 ± 0.8 | -33.1 ± 0.8 | addition |

* * *

C#CC(=O)NC#CC(C)(C)F

| product | barrier (kcal/mol) | reaction energy (kcal/mol) | kind |
|---|---|---|---|
| C#C.CC(C)(F)C#CN=C=O | 70.1 ± 0.8 | 16.4 ± 0.8 | loss of acetylene |
| C=C1O/C1=N\C#CC(C)(C)F | 73.0 ± 0.8 | 27.3 ± 0.8 |  |
| C#CNC(=O)C#C.C=C(C)F | 98.8 ± 0.8 | 27.2 ± 0.8 |  |

* * *

CNC(C)(C)SC

| product | barrier (kcal/mol) | reaction energy (kcal/mol) | kind |
|---|---|---|---|
| C=C(C)NC.CS | 45.6 ± 0.5 | 19.3 ± 0.5 | loss of methanethiol |
| C=C(C)SC.CN | 70.1 ± 0.5 | 19.4 ± 0.5 | loss of methylamine |
| C[NH+](C)C(C)(C)[S-] | 70.9 ± 0.5 | 22.4 ± 0.5 | [1,3] shift of a group |
| CNC(C)CSC | 78.9 ± 0.5 | 2.6 ± 0.5 |  |
| C.C/N=C(\C)SC | 83.3 ± 2.1 | 10.3 ± 0.5 | loss of methane |
| C.C/N=C(/C)SC | 95.6 ± 2.1 | 11.0 ± 0.5 | loss of methane |